Calculated relative energies of isomers, eV (gas phase, no zero-point energy; best shapes found; from a machine-learned potential, ±0.03 eV)

FC=C=CC/C=C/Cl  0.00
C=CCC=C=C(F)Cl  0.09
F/C=C1/[C@H]2[C@@H](CCl)[C@@H]12  0.63
FC#C[C@H]1C[C@H]1CCl  0.74
F[C]C1=CC(CCl)C1  1.76

---

S=C=NCC(=S)C#CCl  0.00
S=C=NC(Cl)=C=C1CS1  0.10
N#CSC(Cl)=C=C1CS1  0.34
N#CSC1(C#CCl)CS1  0.35
C=C(C#CCl)SN=C=S  0.38
S=C=NC1=C(Cl)C12CS2  0.75

---

C=CC(C)(C(N)=O)C(C)C  0.00
C/C=C(\C(=N)OC)C(C)C  0.82
C=C/C(=C(\N)OC)C(C)C  1.43
CO[C-]1[NH2+]CC=C1C(C)C  3.18

---

C/C=C1/CCOC1(S)CC  0.00
C/C=C1/CCOC1(C)CS  0.02
CC/C(CC=O)=C(\C)CS  0.15
C=C(CS)/C(=C\C)CCO  0.58